Computed activation energies (electronic energies, gas phase; relative to separate molecules; closed-shell steps only)

From CC(=C/C(C)C)/C(S)=N/CS
→ CC(C)CC1(C)S/C1=N\CS: activation energy 199 ± 3 kJ/mol
→ CC(C)=CC(C)/C(S)=N/CS: activation energy 240 ± 9 kJ/mol


From N#CC(=C=CN)C=N
→ N#C/C(C=N)=C\[C]N: activation energy 209 ± 2 kJ/mol
→ N=CC#CC=N.[C-]#[NH+]: activation energy 231 ± 2 kJ/mol
→ N=CC(=C=C[NH-])C#[NH+]: activation energy 232 ± 2 kJ/mol
→ N=C=C(C#CN)C=N: activation energy 300 ± 2 kJ/mol
→ N#CC1=CC(N)N=C1: activation energy 444 ± 3 kJ/mol


From O[C@H]1C(Cl)(Cl)NCO[C@]1(F)P
→ Cl.O[C@H]1C(Cl)=NCO[C@]1(F)P: activation energy 147 ± 3 kJ/mol
→ F.P[C@@]12OCNC(Cl)(Cl)[C@@H]1O2: activation energy 169 ± 3 kJ/mol
→ C=NC(Cl)(Cl)[C@H](O)[C@@](O)(F)P: activation energy 222 ± 3 kJ/mol
→ OCNC(Cl)(Cl)C(O)C(F)=P: activation energy 274 ± 3 kJ/mol


From C=C[C@H]1CCC=N[C@H]1C
→ C[C@H]1C2CC=CN1[C@H]2C: activation energy 243 ± 3 kJ/mol
→ C.C=CC1C=NC=CC1: activation energy 320 ± 3 kJ/mol
→ C1=N[C@H]2CCC[C@H]2CC1: activation energy 453 ± 3 kJ/mol


From CNC(C)(N)N=C=C(C)C
→ C/N=C(\C)N.CC(C)C#N: activation energy 64 ± 3 kJ/mol
→ CC(C)C#N.CNC(C)=N: activation energy 70 ± 3 kJ/mol
→ C/N=C(/C)N.CC(C)=C=N: activation energy 129 ± 3 kJ/mol
→ CC(=N)N=C=C(C)C.CN: activation energy 233 ± 3 kJ/mol


From COB(C)OC.C[Si]1(C)C=C1
→ COB(C)[C@H]1[C@@H](OC)[Si]1(C)C: activation energy 180 ± 3 kJ/mol
→ C/C=C\[Si](C)(C)OB(C)OC: activation energy 234 ± 3 kJ/mol


From BrC1CC=NCO1
→ Br.C1=COCN=C1: activation energy 149 ± 2 kJ/mol
→ C=NC(Br)CC=O: activation energy 166 ± 2 kJ/mol
→ C=CN=C.O=CBr: activation energy 218 ± 2 kJ/mol
→ C=N/C=C\C(O)Br: activation energy 310 ± 2 kJ/mol
→ OC/N=C\C=C\Br: activation energy 313 ± 2 kJ/mol
→ BrCC1C=NCO1: activation energy 322 ± 2 kJ/mol


From C=C(N)C1C=NC1
→ C=N/C=C/C(=C)N: activation energy 125 ± 2 kJ/mol
→ C=N/C=C\C(=C)N: activation energy 158 ± 2 kJ/mol
→ N=C1C[C@H]2NC[C@@H]12: activation energy 245 ± 2 kJ/mol
→ [C-]#[N+]CCC(=C)N: activation energy 325 ± 2 kJ/mol


From CC(Br)CSNSCS
→ CC(Br)CSN[SH+]C[S-]: activation energy 206 ± 3 kJ/mol
→ Br.C/C=C/SNSCS: activation energy 223 ± 3 kJ/mol
→ Br.C=CCSNSCS: activation energy 237 ± 3 kJ/mol
→ CC(Br)CSNCSS: activation energy 256 ± 3 kJ/mol
→ C=C(C)Br.SCSNS: activation energy 264 ± 3 kJ/mol


From C#COC=N
→ C#N.C=C=O: activation energy 91 ± 1 kJ/mol


From C=N[C@]1(N)S[C@H]1OC
→ COC1SCN=C1N: activation energy 64 ± 2 kJ/mol
→ C=NC(=[NH2+])C([S-])OC: activation energy 80 ± 2 kJ/mol
→ C/N=C(/N)C(=S)OC: activation energy 145 ± 2 kJ/mol
→ C=NC(N)C(=S)OC: activation energy 149 ± 2 kJ/mol


From ClC1N=NCN1.OC1=COO1
→ O[C@H]1OO[C@@H]1N1CNC(Cl)=N1: activation energy 171 ± 3 kJ/mol